Loss of carbon monoxide, calculated barrier and reaction energy (gas phase, electronic energies; products apart; closed-shell steps only; from a machine-learned potential, ±0.6 kcal/mol)

(barrier, reaction energy; kcal/mol)
O=C=C1NCOCO1 → C1=NCOCO1.[C-]#[O+]: 69, -23
O=C1OC(=O)C(F)OC1=O → O=C1OC(=O)C(F)O1.[C-]#[O+]: 47, -7
CC(=O)[SiH2]N → C[SiH2]N.[C-]#[O+]: 47, -4
O=C1CCOC=CC1(O)Cl → CCO/C=C\C(=O)Cl.[C-]#[O+]: 77, 5
CC1(SC(=O)Cl)CN1 → CC1(SCl)CN1.[C-]#[O+]: 68, 16
CC(=O)BN(C)CCO → CBN(C)CCO.[C-]#[O+]: 40, 4